Computed reactant, transition state and product (electronic energies, gas phase; ±0.6 kcal/mol)

C/C(=C\N)C(C)CS → C[C@@H]1[C@H](C)CS[C@H]1N

21
reactant, positions in Å
C 1.92 -0.26 0.36
C 0.49 0.17 0.13
C 0.20 1.45 -0.13
N 1.14 2.48 -0.28
C -0.54 -0.93 0.10
C -0.38 -1.77 -1.17
C -1.98 -0.46 0.21
S -2.44 0.23 1.82
H 2.48 -0.34 -0.58
H 2.45 0.44 1.00
H 1.95 -1.24 0.85
H -0.82 1.77 -0.31
H 2.05 2.27 0.09
H 0.82 3.38 0.03
H -0.35 -1.58 0.96
H 0.64 -2.13 -1.28
H -1.04 -2.64 -1.15
H -0.62 -1.17 -2.05
H -2.65 -1.31 0.08
H -2.22 0.25 -0.59
H -1.39 1.05 1.94

21
transition state, 38.8 kcal/mol above the reactant
C 1.80 -0.21 0.73
C 0.34 0.13 0.57
C 0.04 1.39 -0.07
N 0.94 2.32 -0.28
C -0.60 -0.99 0.10
C -0.28 -1.50 -1.30
C -2.05 -0.49 0.22
S -2.34 0.51 1.71
H 2.31 -0.32 -0.23
H 2.34 0.53 1.33
H 1.89 -1.16 1.26
H -0.99 1.64 -0.27
H 1.91 2.16 -0.07
H 0.67 3.23 -0.61
H -0.46 -1.80 0.82
H 0.73 -1.92 -1.36
H -0.98 -2.29 -1.58
H -0.36 -0.70 -2.04
H -2.71 -1.36 0.21
H -2.29 0.09 -0.68
H -0.20 0.36 1.56

21
product, -13.6 kcal/mol relative to the reactant
C 1.83 -0.04 -0.21
C 0.49 0.04 0.51
C -0.17 1.40 0.30
N 0.55 2.46 0.96
C -0.53 -1.07 0.15
C -0.25 -1.82 -1.15
C -1.94 -0.45 0.09
S -1.89 1.16 0.90
H 1.71 0.04 -1.29
H 2.47 0.78 0.11
H 2.34 -0.98 0.00
H -0.23 1.64 -0.77
H 0.52 2.32 1.96
H 0.14 3.36 0.76
H -0.52 -1.80 0.96
H 0.70 -2.34 -1.12
H -1.03 -2.55 -1.33
H -0.24 -1.13 -2.00
H -2.69 -1.07 0.57
H -2.24 -0.31 -0.95
H 0.68 -0.02 1.58

Changing bonds at start, saddle and product (Å; atoms numbered as listed): S8–H21 1.34, 2.14, 2.91; C2–H21 2.76, 1.15, 1.09; C3–S8 3.50, 3.10, 1.83


CO[C@@]1([SiH3])[C@@H](C)[C@H]1C → C.C=CC(C)C(=O)[SiH3] (loss of methane)

22
reactant, positions in Å
C -1.72 -1.37 -0.73
O -0.99 -0.85 0.37
C 0.33 -0.52 0.03
Si 1.49 -1.90 -0.45
C 0.56 0.88 -0.55
C -0.61 1.76 -0.90
C 0.91 0.60 0.89
C 0.11 1.17 2.03
H -1.33 -2.35 -1.04
H -2.74 -1.49 -0.40
H -1.68 -0.70 -1.59
H 1.09 -2.57 -1.71
H 2.82 -1.28 -0.65
H 1.57 -2.91 0.62
H 1.40 0.97 -1.22
H -1.50 1.49 -0.33
H -0.39 2.80 -0.68
H -0.85 1.69 -1.96
H 1.97 0.51 1.09
H -0.96 1.14 1.82
H 0.40 2.20 2.21
H 0.28 0.60 2.94

22
transition state, 68.6 kcal/mol above the reactant
C -2.14 -1.36 -1.17
O -0.76 -0.97 0.64
C 0.45 -0.70 0.46
Si 1.56 -1.96 -0.40
C 0.73 1.16 -0.44
C -0.61 1.64 -0.83
C 1.00 0.67 0.91
C 0.25 1.30 2.06
H -2.04 -2.40 -0.91
H -3.03 -0.84 -0.88
H -1.57 -0.99 -2.01
H 0.84 -2.52 -1.56
H 2.81 -1.31 -0.84
H 1.88 -3.05 0.54
H 1.48 1.01 -1.20
H -1.35 0.82 -0.69
H -0.95 2.46 -0.20
H -0.65 1.95 -1.87
H 2.07 0.58 1.10
H -0.82 1.26 1.89
H 0.55 2.34 2.19
H 0.47 0.76 2.99

22
product, -5.9 kcal/mol relative to the reactant
C -2.44 -1.02 -1.36
O -0.26 -1.42 1.43
C 0.64 -0.89 0.80
Si 1.62 -2.03 -0.41
C 0.94 1.24 -0.39
C 0.14 2.23 -0.77
C 0.96 0.59 0.97
C 0.06 1.24 2.00
H -2.12 -1.74 -0.62
H -3.42 -0.64 -1.09
H -2.50 -1.50 -2.34
H 0.73 -2.33 -1.55
H 2.85 -1.37 -0.90
H 1.95 -3.25 0.33
H 1.65 0.84 -1.12
H -1.73 -0.20 -1.41
H -0.58 2.67 -0.09
H 0.19 2.63 -1.77
H 2.00 0.61 1.32
H -0.98 1.18 1.69
H 0.33 2.29 2.13
H 0.14 0.73 2.95

Bond lengths, start to saddle to product (Å; atoms in order): C1–O2 1.41, 2.31, 3.57; C3–C5 1.53, 2.09, 2.46; C6–H16 1.09, 1.11, 3.13; C1–H16 2.89, 2.37, 1.09